Lowest calculated barriers found (gas phase, no zero-point energy; products apart; closed-shell steps only; machine-learned potential)

N#C[B-]1([O+]2C=C(CF)C2)CO1
- C=C(/C=[O+]\[B-]1(C#N)CO1)CF: barrier 30.4 ± 0.8 kcal/mol; energy change -26.0 ± 0.8 kcal/mol
- N#CB1OCC=C(CF)CO1: barrier 44.7 ± 0.8 kcal/mol; energy change -88.8 ± 0.8 kcal/mol


CCC(F)(CC)COC
- CCC(=COC)CC.F: barrier 59.2 ± 0.6 kcal/mol; energy change +14.7 ± 0.7 kcal/mol
- C/C=C(/CC)COC.F: barrier 59.4 ± 0.6 kcal/mol; energy change +17.4 ± 0.7 kcal/mol
- CCC(CC)(CF)OC: barrier 71.6 ± 0.6 kcal/mol; energy change +4.6 ± 0.6 kcal/mol
- C=O.CCC(C)(F)CC: barrier 88.7 ± 2.1 kcal/mol; energy change +7.6 ± 0.6 kcal/mol
- C.CCC(F)(C=O)CC: barrier 92.4 ± 2.1 kcal/mol; energy change +0.4 ± 0.6 kcal/mol
- CCCC(F)(CC)CO: barrier 110.6 ± 0.6 kcal/mol; energy change -10.2 ± 0.6 kcal/mol